Computed reactions, easiest found (electronic energies, gas phase; reactants and products apart; closed-shell steps only; from a machine-learned potential)

Reactant: CBC.CC(=C=O)N(C)C
Product: CB(C)C(C)(C=O)N(C)C
Barrier: 2.4 ± 0.7 kcal/mol
Reaction energy: -34.2 ± 0.7 kcal/mol

Reactant: CBC.CC(=C=O)N(C)C
Product: CB(C)O/C=C(\C)N(C)C
Barrier: 8.1 ± 0.7 kcal/mol
Reaction energy: -63.9 ± 0.7 kcal/mol

Reactant: CBC.CC(=C=O)N(C)C
Product: C=C([BH-](C)C)C(=O)[NH+](C)C
Barrier: 60.7 ± 0.7 kcal/mol
Reaction energy: -11.4 ± 0.7 kcal/mol

Reactant: CBC.CC(=C=O)N(C)C
Product: C.CB(C)C(=C=O)N(C)C
Barrier: 64.8 ± 0.7 kcal/mol
Reaction energy: -27.3 ± 0.7 kcal/mol

Reactant: Nc1ccc(C(=C=O)CCl)cc1
Product: NC12C=CC(=C(CCl)C1=O)C=C2
Barrier: 95.7 ± 0.8 kcal/mol
Reaction energy: 82.1 ± 0.8 kcal/mol

Reactant: CCC(C(N)=C=N)C(C)C
Product: CC[C@@H]1C(C)(C)[C@]1(N)C=N
Barrier: 44.7 ± 0.7 kcal/mol
Reaction energy: -6.4 ± 0.7 kcal/mol

Reactant: CCC(C(N)=C=N)C(C)C
Product: CCC(C(=N)C=N)C(C)C
Barrier: 63.0 ± 0.7 kcal/mol
Reaction energy: -15.4 ± 0.7 kcal/mol

Reactant: CCC(C(N)=C=N)C(C)C
Product: CCC(C=N)C(C)C.[C-]#[NH+]
Barrier: 71.8 ± 0.7 kcal/mol
Reaction energy: 11.6 ± 0.7 kcal/mol

Reactant: CCC(C(N)=C=N)C(C)C
Product: CCC(=C=C=N)C(C)C.N
Barrier: 76.0 ± 0.7 kcal/mol
Reaction energy: 19.9 ± 0.7 kcal/mol

Reactant: C=P(C)(C)C.COCCC=C=O
Product: C=P(C)(C)CO/C=C/CCOC
Barrier: 64.4 ± 2.2 kcal/mol
Reaction energy: -3.3 ± 0.8 kcal/mol

Reactant: CC(O)=C=O.CS
Product: CSC(C)(O)C=O
Barrier: 23.5 ± 0.6 kcal/mol
Reaction energy: -38.4 ± 0.5 kcal/mol

Reactant: CC(O)=C=O.CS
Product: CSC(=O)C(C)O
Barrier: 25.4 ± 0.5 kcal/mol
Reaction energy: -47.0 ± 0.5 kcal/mol

Reactant: CC(O)=C=O.CS
Product: CC(C)(O)C(=O)S
Barrier: 57.4 ± 2.1 kcal/mol
Reaction energy: -48.7 ± 0.5 kcal/mol

Reactant: CBC.CC#CC(C)=C=O
Product: CB(C)C(C)=C=C(C)C=O
Barrier: 6.7 ± 0.7 kcal/mol
Reaction energy: -43.3 ± 0.7 kcal/mol

Reactant: CBC.CC#CC(C)=C=O
Product: CC=C=C(C)C(=O)B(C)C
Barrier: 33.7 ± 0.7 kcal/mol
Reaction energy: -36.4 ± 0.7 kcal/mol

Reactant: CBC.CC#CC(C)=C=O
Product: CBCC1(C)C=C(C)C1=O
Barrier: 62.8 ± 0.7 kcal/mol
Reaction energy: -35.1 ± 0.7 kcal/mol

Reactant: CC(=O)CCC=C=O
Product: C=CC(=O)OC(=C)C
Barrier: 45.4 ± 0.3 kcal/mol
Reaction energy: 0.4 ± 0.3 kcal/mol

Reactant: CC(=O)CCC=C=O
Product: CC1=CCCC(=O)O1
Barrier: 48.3 ± 0.3 kcal/mol
Reaction energy: -20.4 ± 0.3 kcal/mol

Reactant: CC(=O)CCC=C=O
Product: C=C1CCCC(=O)O1
Barrier: 50.8 ± 0.3 kcal/mol
Reaction energy: -15.9 ± 0.3 kcal/mol

Reactant: CC(=O)CCC=C=O
Product: CC1CC=CC(=O)O1
Barrier: 51.6 ± 0.3 kcal/mol
Reaction energy: -19.2 ± 0.3 kcal/mol

Reactant: CC(=O)CCC=C=O
Product: C[C@@]12CC[C@@H](O1)C2=O
Barrier: 53.9 ± 2.0 kcal/mol
Reaction energy: 12.7 ± 0.4 kcal/mol

Reactant: CC(=O)CCC=C=O
Product: CC1(O)CC=CC1=O
Barrier: 69.8 ± 0.3 kcal/mol
Reaction energy: -13.0 ± 0.3 kcal/mol

Reactant: CC(=O)CCC=C=O
Product: C=C(O)CCC=C=O
Barrier: 69.8 ± 0.3 kcal/mol
Reaction energy: 12.2 ± 0.3 kcal/mol

Reactant: CC(=O)CCC=C=O
Product: C/C(O)=C/CC=C=O
Barrier: 72.5 ± 0.3 kcal/mol
Reaction energy: 10.3 ± 0.3 kcal/mol

Reactant: C[C@@H]1C(=N)[C@@H]1N.S=c1ncccs1
Product: C[C@@H]1/C(=[NH+]/[C@@H]2C=CN=C([S-])S2)[C@@H]1N
Barrier: 14.4 ± 0.9 kcal/mol
Reaction energy: 4.6 ± 1.0 kcal/mol